Calculated reaction path (gas phase, no zero-point energy; machine-learned potential, ±0.7 kcal/mol)

COC#CC(=S)CC(C)O → C=C(S)C#COC.CC=O (loss of acetaldehyde)

Start (Å)
C -1.74 2.16 -2.90
O -0.61 2.79 -2.27
C -0.21 2.20 -1.19
C 0.23 1.70 -0.18
C 0.71 1.09 1.00
S 1.97 1.73 1.84
C 0.07 -0.22 1.37
C 0.88 -1.40 0.80
C 0.12 -2.70 0.94
O 2.10 -1.57 1.51
H -1.90 2.72 -3.82
H -1.51 1.12 -3.12
H -2.61 2.23 -2.25
H -0.94 -0.26 0.97
H 0.04 -0.33 2.45
H 1.09 -1.21 -0.26
H -0.80 -2.67 0.35
H -0.14 -2.88 1.98
H 0.73 -3.53 0.59
H 2.48 -0.70 1.68

Saddle point (Å), 38.6 kcal/mol above the start
C -2.01 2.81 -2.62
O -0.60 2.69 -2.35
C -0.33 2.03 -1.27
C -0.05 1.41 -0.27
C 0.31 0.76 0.94
S 1.68 1.34 1.82
C -0.30 -0.42 1.31
C 1.37 -1.65 0.66
C 0.69 -2.98 0.85
O 2.31 -1.34 1.45
H -2.09 3.29 -3.59
H -2.47 1.82 -2.64
H -2.48 3.43 -1.86
H -1.13 -0.79 0.72
H -0.18 -0.78 2.32
H 1.37 -1.23 -0.35
H -0.23 -3.04 0.27
H 0.50 -3.16 1.90
H 1.38 -3.75 0.49
H 2.25 -0.12 1.70

Product (Å), +16.1 kcal/mol from the start
C -2.58 3.15 -2.46
O -1.15 2.97 -2.43
C -0.75 2.28 -1.40
C -0.38 1.62 -0.46
C 0.14 0.90 0.66
S 1.83 1.29 0.99
C -0.60 0.04 1.38
C 1.92 -2.27 1.04
C 1.58 -3.65 0.57
O 2.03 -1.95 2.20
H -2.78 3.72 -3.36
H -3.07 2.18 -2.50
H -2.90 3.70 -1.58
H -1.63 -0.14 1.10
H -0.19 -0.47 2.24
H 2.06 -1.51 0.25
H 0.64 -3.61 0.01
H 1.47 -4.32 1.42
H 2.35 -4.00 -0.11
H 2.00 0.35 1.94

Bond lengths, start to saddle to product (Å; atoms in order): C7–C8 1.54, 2.17, 3.43; O10–H20 0.96, 1.25, 2.32; S6–H20 2.49, 1.58, 1.34